Reactions found by calculation (electronic energies, gas phase; products apart; closed-shell steps only; ±0.8 kcal/mol)

CC(C)[C@H]([C@@](C)([SiH3])S)[O:3][NH:2][CH3:1]>>CC(C)[C@H]([C@@](C)([SiH3])S)[OH:3].[CH2:1]=[NH:2]
broken C1–H4, N2–O3; formed O3–H4
Ea = 59.2 kcal/mol; ΔE = -16.1 kcal/mol